Ring closure (ring of 4), calculated (electronic energies, gas phase; closed-shell steps only; machine-learned potential)

barrier, reaction energy in kcal/mol
- S=Cc1cccs1 → C1=CC2SC=C2S1: 45.5 ± 0.5, 36.3 ± 0.5
- CC/C(F)=C/N=C\N → CC[C@]1(F)C=N[C@@H]1N: 62.9 ± 0.6, 13.1 ± 0.6
- C/C(=C(F)/N=C/F)C(C)C → CC(C)[C@]1(C)C(F)=N[C@@H]1F: 38.2 ± 0.7, 4.9 ± 0.7
- O=[N+]([O-])C=S → [O-][N+]1=CSO1: 47.6 ± 2.2, 23.4 ± 0.3
- COCO[N+](=O)/C=C/SC → COCO[N+]1=CC(SC)O1: 27.4 ± 0.7, 25.1 ± 0.7
- C=CC1=C=NCC1(C)CC → CCC1(C)CN=C2CC=C21: 9.7 ± 2.1, -33.6 ± 2.1
- O=C=C(F)/C=C\Br → O=C1C(F)=CC1Br: 27.8 ± 0.5, -11.3 ± 0.5
- C=C=N/C=C\C=C → C=C=NC1C=CC1: 52.6 ± 0.5, 13.7 ± 0.5
- C=C(C)C=S → CC1=CSC1: 34.2 ± 0.3, 5.2 ± 0.4
- C=N/C(O)=C1/SN1C → CN1SC12CN=C2O: 29.4 ± 0.6, -12.7 ± 0.6